Easiest reactions found, calculated (gas phase, electronic energies; reactants and products apart; from a machine-learned potential)

reaction, barrier, reaction energy (kcal/mol)
C=C(C)S/C=C\C#N>>C=C1CC(=N)C=CS1,53.4 ± 0.6,-7.7 ± 0.6
C=C(C)S/C=C\C#N>>CC1C[S+]1/[C-]=C\C#N,83.5 ± 2.1,56.4 ± 0.6
C=C(C)S/C=C\C#N>>C=C=C.N#C/C=C\S,84.1 ± 0.6,35.1 ± 0.6
C=C(C)S/C=C\C#N>>C#CC#N.CC(C)=S,93.1 ± 0.6,35.5 ± 0.6
N=CC12OCCC1=CP2O>>N=CC1=C(/C=P/O)CCO1,11.2 ± 0.7,-12.2 ± 0.7
N=CC12OCCC1=CP2O>>N=CC1=C(/C=P\O)CCO1,24.1 ± 0.7,-12.2 ± 0.7
N=CC12OCCC1=CP2O>>C=C1CCOC1(C=N)P=O,51.5 ± 0.7,-3.3 ± 0.7
N=CC12OCCC1=CP2O>>N[C@H]1[C@H]2C3=CCO[C@]31P2O,53.2 ± 0.7,30.3 ± 0.7
N=CC12OCCC1=CP2O>>N=CC1=C(CC=O)CP1O,69.3 ± 0.7,-9.7 ± 0.7
C=CN(C)C.CC(=O)N=[N+]=[N-]>>CC(=O)N1N=NCC1N(C)C,16.9 ± 0.8,-27.6 ± 0.8
C=CN(C)C.CC(=O)N=[N+]=[N-]>>CC(=O)N1CC(N(C)C)N=N1,26.6 ± 0.8,-24.8 ± 0.8
C=CN(C)C.CC(=O)N=[N+]=[N-]>>C=C(N=[N+]=[N-])OCCN(C)C,54.1 ± 0.8,11.1 ± 0.8
CCC(=C=S)C(C)=O>>CCC1=C(C)OC1=S,25.6 ± 0.6,18.8 ± 0.6
CCC(=C=S)C(C)=O>>CCC(=C=O)C(C)=S,55.9 ± 0.6,-0.9 ± 0.6
CCC(=C=S)C(C)=O>>CC(=O)C1(C=S)CC1,56.1 ± 2.1,8.1 ± 0.6
CCC(=C=S)C(C)=O>>C=C.CC(=O)C#CS,60.4 ± 0.6,48.0 ± 0.6
CCC(=C=S)C(C)=O>>CC/C(C=S)=C1/CO1,61.4 ± 0.6,33.3 ± 0.6
CCC(=C=S)C(C)=O>>C=C=O.CCC#CS,64.8 ± 0.6,47.4 ± 0.6
CCC(=C=S)C(C)=O>>C=C(O)C(=C=S)CC,68.7 ± 0.6,15.6 ± 0.6
CCC(=C=S)C(C)=O>>CCC1=C(S)CC1=O,72.1 ± 0.6,4.6 ± 0.6